Calculated relative energies of isomers, kJ/mol (electronic energies, gas phase; best shapes found)

| isomer | energy |
|---|---|
| C[C@H]1O[C@]2(C)C(=S)CP1[C@H]2O | 0 |
| CC(=C=O)C(=S)CPC(C)O | 41 ± 3 |
| C[C@H]1O[C@@](C)(C=O)C(=S)CP1 | 47 ± 3 |
| C/C=P/CC(=S)C(C)(O)C=O | 62 ± 3 |
| C[C@H]1O[C@]2(C)C(=CP1)S[C@@H]2O | 63 ± 3 |
| C=CPCC(=S)C(C)(O)C=O | 77 ± 3 |

---

| isomer | energy |
|---|---|
| CC1(F)C(=O)O[N+]1=O | 0 |
| C[N+](=O)C1(F)OC1=O | 11 ± 2 |
| CO[N+](=O)C(F)=C=O | 60 ± 2 |
| CC1(C(=O)F)O[N+]1=O | 84 ± 2 |

---

| isomer | energy |
|---|---|
| C/C=C(/C=N/C)C(CS)OC | 0 |
| C=N/C=C(\CC)C(CS)OC | 14 ± 3 |
| C=C/C(=C\NC)C(CS)OC | 22 ± 3 |

---

| isomer | energy |
|---|---|
| NOC1(S)C=NCN1 | 0 |
| NO[C@]12NCN[C@H]1S2 | 24 ± 2 |
| NOC1([S-])C=NC[NH2+]1 | 49 ± 2 |

---

| isomer | energy |
|---|---|
| CCCCCCCC#N | 0 |
| CCN=C1CCCCC1 | 10 ± 3 |
| CCNC1=CCCCC1 | 17 ± 3 |

---

| isomer | energy |
|---|---|
| C=CC#CCOCCC | 0 |
| CC=C=C=COCCC | 10 ± 2 |
| C=C=C=CCOCCC | 38 ± 2 |

---

| isomer | energy |
|---|---|
| FC1(Cl)CCCC1 | 0 |
| F[C@H]1CCC[C@H]1Cl | 13 ± 2 |
| C=C(F)CCCCl | 68 ± 2 |
| FC1(CCl)CCC1 | 78 ± 2 |

---

| isomer | energy |
|---|---|
| CC(=S)N/N=C/O | 0 |
| CC(=S)/N=N/CO | 90 ± 2 |
| CC1=NN(CO)S1 | 100 ± 2 |

---

| isomer | energy |
|---|---|
| C/C=C(\O)CC(N)=O | 0 |
| C[C@H]1O[C@H](N)CC1=O | 43 ± 2 |
| CC(O)C(=O)/C=C/N | 56 ± 2 |
| C=CC(=O)CC(N)O | 78 ± 2 |
| C[C@H]1O[C@H](N)C=C1O | 85 ± 2 |
| CC1=C(O)CC(N)O1 | 89 ± 2 |
| CC(O)C(=O)CC=N | 91 ± 2 |
| C=C(O)C(C)OC=N | 104 ± 2 |

---

| isomer | energy |
|---|---|
| CC1CC=C(N)C1=O | 0 |
| CC1=C(O)C(=N)CC1 | 20 ± 2 |
| C=C1CCC(N)=C1O | 60 ± 2 |
| CC1=C([O-])C(=[NH2+])CC1 | 82 ± 2 |
| C=C(C)C(=O)C(=C)N | 89 ± 2 |